Substituent effects on [R]c1ccc[nH]1 with hydrogen chloride (addition), calculated (gas phase, electronic energies; relative to separate molecules; lowest routes found; ±0.7 kcal/mol)

R = trimethylsilyl: C[Si](C)(C)c1ccc[nH]1.Cl → C[Si](C)(C)[C@H]1NC=C[C@@H]1Cl

barrier, kcal/mol
C[Si](C)(C)c1ccc[nH]1.Cl → C[Si](C)(C)[C@H]1NC=C[C@@H]1Cl: 26
COCc1ccc[nH]1.Cl → COC[C@H]1NC=C[C@@H]1Cl: 28
Cl.c1c[nH]c(C2CC2)c1 → Cl[C@H]1C=CN[C@@H]1C1CC1: 30
CS(=O)(=O)c1ccc[nH]1.Cl → CS(=O)(=O)[C@H]1NC=C[C@@H]1Cl: 31
CSc1ccc[nH]1.Cl → CS[C@H]1NC=C[C@@H]1Cl: 31
COc1ccc(-c2ccc[nH]2)cc1.Cl → COc1ccc([C@H]2NC=C[C@@H]2Cl)cc1: 31
Cl.OCCc1ccc[nH]1 → OCC[C@H]1NC=C[C@@H]1Cl: 31
Cl.c1c[nH]c(-c2cccs2)c1 → Cl[C@H]1C=CN[C@@H]1c1cccs1: 32
COC(=O)c1ccc[nH]1.Cl → COC(=O)[C@H]1NC=C[C@@H]1Cl: 37
Cl.O=[N+]([O-])c1ccc[nH]1 → O=[N+]([O-])[C@H]1NC=C[C@@H]1Cl: 38